Computed activation energies (gas phase, electronic energies; relative to separate molecules; closed-shell steps only; from a machine-learned potential)

Reactions of CN=C=S.COO

| product | barrier (kJ/mol) |
|---|---|
| CNC(=S)OOC | 149 ± 2 |
| C/N=C(\OO)SC | 294 ± 2 |

Reactions of CC#CC(S)(Cl)OC

| product | barrier (kJ/mol) |
|---|---|
| CC#CC(=S)OC.Cl | 107 ± 2 |
| COC(S)=C=C(C)Cl | 133 ± 2 |
| C=C=C=C(S)OC.Cl | 140 ± 2 |
| C=O.CC=C=C(S)Cl | 216 ± 2 |
| C=C=C=C(Cl)OC.S | 246 ± 3 |

Reactions of CCO.O=CCN=C=S

| product | barrier (kJ/mol) |
|---|---|
| CCOC(O)CN=C=S | 126 ± 3 |
| CCO/C(S)=N\CC=O | 156 ± 3 |
| OCCC(O)CN=C=S | 319 ± 3 |
| O=CC/N=C(/S)CCO | 331 ± 3 |

Reactions of CCC(N=N)(OC)C(C)=S

| product | barrier (kJ/mol) |
|---|---|
| C=O.CC/C(=N/N)C(C)=S | 178 ± 3 |
| C=O.CC/C(=N\N)C(C)=S | 182 ± 3 |
| C=C1SN(N)C1(CC)OC | 205 ± 3 |
| CCC1(C)SNN=C1OC | 215 ± 3 |
| C=C=S.CC/C(=N/N)OC | 233 ± 3 |

Reactions of C=C(CO)CCOCN

| product | barrier (kJ/mol) |
|---|---|
| C=C(CO)CCO.C=N | 254 ± 3 |
| OCC1CCOCNC1 | 276 ± 3 |
| CC1(CCOCN)CO1 | 291 ± 3 |
| C=CCCOCN.C=O | 384 ± 3 |

Reactions of O=C(O)CCN=C=S.c1cc[nH]c1

| product | barrier (kJ/mol) |
|---|---|
| O=C(CCN=C=S)OC1C=CNC1 | 148 ± 4 |
| O=C(O)C/C=N/C(=S)C1CC=CN1 | 191 ± 4 |
| O=C(O)C/C=N\C(=S)C1C=CNC1 | 211 ± 4 |
| O=C(O)C[C@@H](N=C=S)[C@@H]1C=CCN1 | 267 ± 4 |

Reactions of CNC(C)C1(CCF)CC1

| product | barrier (kJ/mol) |
|---|---|
| C=CC1(C(C)NC)CC1.F | 264 ± 3 |
| CC[C@@]1(CCF)C[C@H]1NC | 370 ± 9 |
| C/C=N\C.FCCC1CC1 | 442 ± 3 |
| C[C@@H]1[C@H](CCF)CCN1C | 443 ± 3 |

Reactions of C=C=C1OC=C(C)N1P

| product | barrier (kJ/mol) |
|---|---|
| C=C[C-]1OC=C(C)[N+]1=P | 69 ± 3 |